Calculated reactions, lowest barriers found (gas phase, electronic energies; relative to separate molecules; machine-learned potential, ±3 kJ/mol)

{"reactant": "Br.C/C=C/Cc1ccccc1", "reactions_kj_mol": [{"product": "CCC(Br)Cc1ccccc1", "barrier": 122, "reaction_energy": -92, "type": "addition"}, {"product": "CC(Br)CCc1ccccc1", "barrier": 126, "reaction_energy": -97, "type": "addition"}]}